Calculated relative energies of isomers, kcal/mol (gas phase, no zero-point energy; best shapes found; from a machine-learned potential, ±0.5 kcal/mol)

C=C(C)CN1CC1 < CC1(C)CN2CC21 < C=C(C)C[N+](=C)[CH2-] < C=C(C)C[NH+]1[CH-]C1
0.0, 1.7, 20.6, 51.0